Calculated relative energies of isomers, kcal/mol (gas phase, electronic energies; best shapes found; machine-learned potential)

isomer,energy
C=N/C(=C/C)C/C=C\C(=O)O,0.0
C=C1C=C(O)OC(CC)=NC1,3.2 ± 0.8
C=CC(CN=C=CC)C(=O)O,9.8 ± 0.8
C=C/C=C(/O)O/C(=C\C)N=C,30.7 ± 0.8

isomer,energy
CCCC(C)(C)C(=O)CN,0.0
C[C@H]1C[C@@H](ON)C(C)(C)C1,32.5 ± 0.7
C=C(ON)C(C)(C)CCC,47.9 ± 0.7
CC[C@H]1C(C)(C)[C@@]1(C)ON,54.1 ± 0.7

isomer,energy
CCOCC[SiH]=P,0.0
CCOC(C)[SiH]=P,4.8 ± 0.5
CCO[C@H]1C[Si@@H]1P,13.0 ± 0.5

isomer,energy
B/C=C(/C=C)CN,0.0
B/C=C1\CNC1C,8.9 ± 0.5
C[C@H]1NC[C@]12BC2,26.7 ± 0.5

isomer,energy
C=CC(=O)OC(C)(C)C(=C)C,0.0
C=C=C1OC(C)(C)C(C)(C)O1,26.3 ± 0.5
C=C=C(O)OC(C)(C)C(=C)C,44.6 ± 0.5
C=C(C)[C-]1OC(C)(C)C(C)=[O+]1,48.2 ± 2.0
C=C=C(OC(=C)C)OC(C)C,49.6 ± 0.5

isomer,energy
C=NNC(=O)Cl,0.0
N=C(Cl)N1CO1,48.9 ± 0.5
ClC12NN1CO2,52.5 ± 0.5